Computed activation energies (electronic energies, gas phase; relative to separate molecules; closed-shell steps only)

Reactions of O=c1osnc1C1CC1
- C/C=C/c1nsoc1=O: activation energy 248 ± 9 kJ/mol
- C=CCc1nsoc1=O: activation energy 251 ± 9 kJ/mol
- C=C/C=C1\NSOC1=O: activation energy 292 ± 3 kJ/mol
- O=C1OSNC1=C1CC1: activation energy 381 ± 3 kJ/mol

---

Reactions of O=C(Cl)C1=NS1.OC/N=C\Br
- N=C([S-])C(=O)Cl.OC=[N+]=CBr: activation energy 75 ± 3 kJ/mol
- O=C(Cl)[C@@H]1SN1[C@H](Br)/N=C/O: activation energy 85 ± 3 kJ/mol
- OC(Cl)(OC/N=C\Br)C1=NS1: activation energy 149 ± 3 kJ/mol
- O=C(Cl)C1(OC/N=C\Br)NS1: activation energy 151 ± 3 kJ/mol

---

Reactions of COC(N)C1=CCC1
- C=CC(=C)C(N)OC: activation energy 150 ± 3 kJ/mol
- C=O.NC=C1CCC1: activation energy 182 ± 3 kJ/mol
- CO.N=CC1=CCC1: activation energy 219 ± 2 kJ/mol
- CO/C=C1/C=CC1.N: activation energy 311 ± 2 kJ/mol
- COC1NC12CCC2: activation energy 327 ± 2 kJ/mol
- C1=CCC1.COC=N: activation energy 399 ± 2 kJ/mol

---

Reactions of C=CBC1(C)CCO1
- C=CBC(=C)C.C=O: activation energy 234 ± 2 kJ/mol